Loss of acetic acid: 15 computed examples (gas phase, electronic energies; products apart; closed-shell steps only)

(reaction energy; kJ/mol)
CC(=O)CCC(O)OC(C)=O | CC(=O)CCC=O.CC(=O)O | 47 ± 2
CC(=O)OC(N)CBr | CC(=O)O.N=CCBr | 72 ± 2
C#CCC(OC(C)=O)Oc1ccccc1 | C#C/C=C\Oc1ccccc1.CC(=O)O | 71 ± 3
C=CCC(C)OC(C)=O | C=C/C=C/C.CC(=O)O | 52 ± 2
C=C(C)C(C)OC(C)=O | C=CC(=C)C.CC(=O)O | 57 ± 2
CSCC(OC(C)=O)C(C)(C)C | CC(=O)O.CS/C=C/C(C)(C)C | 69 ± 4
C=CCCC(O)OC(C)=O | C=CC/C=C/O.CC(=O)O | 91 ± 2
CC(=O)OC(CF)Cc1ccccc1 | CC(=O)O.FC/C=C/c1ccccc1 | 62 ± 4
COCC(C)OC(C)=O | C/C=C\OC.CC(=O)O | 59 ± 2
CC(=O)OC(F)CP(C)C | CC(=O)O.CP(C)/C=C\F | 90 ± 3
COCC(C)OC(C)=O | C=CCOC.CC(=O)O | 79 ± 2
CC(=O)OCCOC=O | C=COC=O.CC(=O)O | 75 ± 2
CC(=O)OCC(F)OC(C)=O | CC(=O)O.CC(=O)O/C=C\F | 96 ± 3
CC(=O)OC(C)CCO | C/C=C\CO.CC(=O)O | 78 ± 2
CC(=O)OC(Cl)CCN | CC(=O)O.NC/C=C/Cl | 72 ± 3